[1,2] shift of a group: 8 computed examples (gas phase, no zero-point energy; closed-shell steps only; machine-learned potential)

(reaction energy; kJ/mol)
- CC1(F)ONCCS1 → CC1(F)SCC[NH+]1[O-]: 67 ± 2
- C/C(Br)=C(/C)N=S → CC(Br)=C=[N+](C)[S-]: 95 ± 9
- C=C1CC(=O)CON1SC → C=C1CC(=O)C[N+]1([O-])SC: 63 ± 3
- CC1(C)C(=O)C1(F)N=S → CC1(C)C(=O)[N+]([S-])=C1F: -138 ± 9
- CCP(S)ON → CCP(S)[NH2+][O-]: 121 ± 2
- N=C=C1CC=C1N → N=C=C1CC=[C-][NH2+]1: 185 ± 2
- ONPC1(S)CCC1 → N=[PH](O)C1(S)CCC1: -229 ± 2
- CN(C)[C@@]1(C)CC=C[C@H]1N=O → CN(C)C1(C)CC=CC=[N+]1[O-]: -58 ± 3